Computed activation energies (electronic energies, gas phase; closed-shell steps only; ±3 kJ/mol)

Start: O=C1C[C@@]2(F)CC[C@@H]1O2
  O=C1C=C(F)CCC1O   barrier 272 kJ/mol
  O=C1CC(F)=CCC1O   barrier 316 kJ/mol
  OC1=C[C@@]2(F)CC[C@@H]1O2   barrier 341 kJ/mol
  O=CCC1(F)CC=CO1   barrier 346 kJ/mol
  OC1=C2CCC(F)(C1)O2   barrier 361 kJ/mol
  F.O=C1CC2=CCC1O2   barrier 415 kJ/mol